Calculated reactions (gas phase, electronic energies; relative to separate molecules; closed-shell steps only; machine-learned potential)

From CC(O)C1=CCOC1
  C=C[C@@H](C=O)[C@@H](C)O   barrier 65.9 ± 2.0 kcal/mol
  C[C@@H]1O[C@]12CCOC2   barrier 70.3 ± 0.3 kcal/mol
  C=CC1=CCOC1.O   barrier 72.2 ± 0.3 kcal/mol
  C1=CCOC1.CC=O   barrier 89.0 ± 0.3 kcal/mol
  C.O=CC1=CCOC1   barrier 90.0 ± 0.4 kcal/mol

---

From C#[N+][O-].CC(C)(C)CC=O
  CC(C)(C)CC1OC=NO1   barrier 14.2 ± 0.7 kcal/mol
  CC(C)(C)CC(=O)/C=N\O   barrier 35.2 ± 0.9 kcal/mol

---

From Br.N#CCC=O
  N#CCC(O)Br   barrier 22.5 ± 0.4 kcal/mol
  N=C(Br)CC=O   barrier 33.5 ± 0.4 kcal/mol
  CC#N.O=CBr   barrier 54.8 ± 0.4 kcal/mol
  OC1CC(Br)=N1   barrier 55.7 ± 0.5 kcal/mol